Computed reactions and their energies (gas phase, no zero-point energy; reactants and products apart; closed-shell steps only; from a machine-learned potential)

{
  "reactant": "O=C(Cl)C1=C(Cl)CC1",
  "reactions_kcal_mol": [
    {
      "product": "C=C(Cl)C(=C)C(=O)Cl",
      "reaction_energy": -3.0,
      "error": 0.6,
      "type": "ring opening"
    },
    {
      "product": "Cl.O=C=C1CC=C1Cl",
      "reaction_energy": 34.4,
      "error": 0.6,
      "type": "loss of hydrogen chloride"
    },
    {
      "product": "O=C(Cl)[C@]12C[C@@H]1[C@@H]2Cl",
      "reaction_energy": 20.3,
      "error": 0.6
    },
    {
      "product": "O/C(Cl)=C1\\CC=C1Cl",
      "reaction_energy": 21.4,
      "error": 0.6,
      "type": "[1,5] hydrogen shift"
    },
    {
      "product": "O=C=C=C(Cl)CCCl",
      "reaction_energy": 16.7,
      "error": 0.6
    },
    {
      "product": "O=C(Cl)C(Cl)=C1CC1",
      "reaction_energy": 14.1,
      "error": 0.6
    }
  ]
}
{
  "reactant": "C=C(F)C1=NC1.CSCC(O)Cl",
  "reactions_kcal_mol": [
    {
      "product": "CSCC(Cl)OC/C(F)=C1/CN1",
      "reaction_energy": -4.1,
      "error": 0.8,
      "type": "addition"
    },
    {
      "product": "[CH2-][S+](CC(O)Cl)C(C)(F)C1=NC1",
      "reaction_energy": 29.1,
      "error": 0.8,
      "type": "addition"
    },
    {
      "product": "CSC[C@](O)(Cl)[C@@](C)(F)C1=NC1",
      "reaction_energy": -24.9,
      "error": 0.8,
      "type": "addition"
    }
  ]
}
{
  "reactant": "C[C@H]1OCN2CN1[Si@H](Br)C2",
  "reactions_kcal_mol": [
    {
      "product": "C/C=N/CN1CO[SiH](Br)C1",
      "reaction_energy": -9.3,
      "error": 0.7
    },
    {
      "product": "CC1=NCN(C[SiH2]Br)CO1",
      "reaction_energy": 16.5,
      "error": 0.7
    }
  ]
}
{
  "reactant": "O=C=NC(CO)CCO",
  "reactions_kcal_mol": [
    {
      "product": "N#CO.O/C=C/CCO",
      "reaction_energy": 40.1,
      "error": 0.6
    },
    {
      "product": "N#CO.OC/C=C/CO",
      "reaction_energy": 44.3,
      "error": 0.6
    },
    {
      "product": "C=CO.O=C/N=C\\CO",
      "reaction_energy": 38.8,
      "error": 0.6
    },
    {
      "product": "N=C=O.O/C=C/CCO",
      "reaction_energy": 15.5,
      "error": 0.6,
      "type": "loss of isocyanic acid"
    },
    {
      "product": "C=O.O=C/N=C/CCO",
      "reaction_energy": 37.1,
      "error": 0.6,
      "type": "loss of formaldehyde"
    },
    {
      "product": "O=C1N[C@H](CO)C[C@H]1O",
      "reaction_energy": -13.2,
      "error": 0.6
    },
    {
      "product": "O=C(CCO)/N=C/CO",
      "reaction_energy": 9.5,
      "error": 0.6,
      "type": "[1,3] shift of a group"
    },
    {
      "product": "O=C=NC(C=O)CCO.[H][H]",
      "reaction_energy": 26.5,
      "error": 0.6,
      "type": "loss of hydrogen"
    },
    {
      "product": "C=O.CC(CO)N=C=O",
      "reaction_energy": 17.7,
      "error": 0.6,
      "type": "loss of formaldehyde"
    }
  ]
}
{
  "reactant": "N=NC(N)(C[SiH2]N)NO",
  "reactions_kcal_mol": [
    {
      "product": "N=N.N[SiH2]C/C(N)=N/O",
      "reaction_energy": 3.7,
      "error": 0.6
    },
    {
      "product": "N/N=C(\\N)C[SiH2]N.N=O",
      "reaction_energy": 18.2,
      "error": 2.1
    }
  ]
}
{
  "reactant": "CC(C=O)CO.O=C1NC1CO",
  "reactions_kcal_mol": [
    {
      "product": "C[C@H](C=O)CO[C@]1(O)N[C@H]1CO",
      "reaction_energy": -15.8,
      "error": 0.8,
      "type": "addition"
    },
    {
      "product": "C[C@H](CO)[C@@H](O)OC1=C(CO)N1",
      "reaction_energy": 32.4,
      "error": 0.8,
      "type": "addition"
    },
    {
      "product": "CCCO.O=COCC1NC1=O",
      "reaction_energy": -8.4,
      "error": 0.8
    }
  ]
}
{
  "reactant": "C=C1CNC1=C.C[BH-](Cl)C(N)=[NH2+]",
  "reactions_kcal_mol": [
    {
      "product": "C=C1NCC1CNC(=[NH2+])[BH-](C)Cl",
      "reaction_energy": -22.5,
      "error": 0.8,
      "type": "addition"
    }
  ]
}
{
  "reactant": "C=C1COCNC1(C)SS",
  "reactions_kcal_mol": [
    {
      "product": "C=C(C)C(C)(NC=O)SS",
      "reaction_energy": -15.8,
      "error": 0.7
    },
    {
      "product": "C=NC(C)(SS)C(=C)CO",
      "reaction_energy": 13.4,
      "error": 0.7
    },
    {
      "product": "C=C(COCN)C(=C)SS",
      "reaction_energy": 15.7,
      "error": 0.7
    },
    {
      "product": "C[C@@]1(SS)N2COC[C@@]21C",
      "reaction_energy": 9.6,
      "error": 0.7
    }
  ]
}
{
  "reactant": "COC(=C=O)[C@H]1C=N[C@H]1C",
  "reactions_kcal_mol": [
    {
      "product": "C/C=N/C=C\\C(=C=O)OC",
      "reaction_energy": -12.6,
      "error": 0.7,
      "type": "ring opening"
    },
    {
      "product": "COC1=CC(C)N=CC1=O",
      "reaction_energy": -43.7,
      "error": 0.7,
      "type": "[1,3] shift of a group"
    }
  ]
}
{
  "reactant": "CO[C@]1(C)ON[C@H]2C[C@H]21",
  "reactions_kcal_mol": [
    {
      "product": "CO/C(C)=C/C/C=[NH+]/[O-]",
      "reaction_energy": 8.9,
      "error": 0.7
    }
  ]
}
{
  "reactant": "BCC(C)OC.O=C1SC2ON12",
  "reactions_kcal_mol": [
    {
      "product": "CO[C@H](C)CBO[C@H]1S[C@@H]2ON12",
      "reaction_energy": -46.0,
      "error": 0.8,
      "type": "addition"
    }
  ]
}
{
  "reactant": "C1=C(C2=CN2)C1.NNC(N)PO",
  "reactions_kcal_mol": [
    {
      "product": "NNC(N)POC1(C2=CN2)CC1",
      "reaction_energy": -32.7,
      "error": 0.8,
      "type": "addition"
    }
  ]
}